Loss of chloromethane, calculated reaction energy (gas phase, no zero-point energy; products apart; closed-shell steps only; machine-learned potential, ±0.5 kcal/mol)

(reaction energy; kcal/mol)
COC(O)(Cl)Cl → CCl.O=C(O)Cl: -12
C/C(=N\S)C(S)(CCl)CCN → C/C(=N\S)C(=S)CCN.CCl: 17
COC(S)(Cl)CN → CCl.NCC(=O)S: -2
CN(C)N(C)CCl → C=NN(C)C.CCl: 12
CN(C)N(C)CCl → CCl.[CH2-]/[N+](C)=N/C: 35
CC1=CCNC1(C)CCl → CC1=CCN=C1C.CCl: 9